Computed reactions, easiest found (gas phase, no zero-point energy; products apart; closed-shell steps only; from a machine-learned potential)

reaction, barrier, reaction energy (kcal/mol)
FC(F)[C@H]1C[C@H]1Cl>>FC(F)/C=C\CCl,61 ± 2,-5 ± 1
FC(F)[C@H]1C[C@H]1Cl>>C=C(CCl)C(F)F,74 ± 1,-7 ± 1
FC(F)[C@H]1C[C@H]1Cl>>F.F/C=C1\CC1Cl,75 ± 1,+32 ± 1
FC(F)[C@H]1C[C@H]1Cl>>CC(Cl)C=C(F)F,76 ± 2,-5 ± 1
FC(F)[C@H]1C[C@H]1Cl>>FC(F)=CCCCl,76 ± 2,-4 ± 1
FC(F)[C@H]1C[C@H]1Cl>>F/C=C/C(Cl)CF,80 ± 1,+1 ± 1
FC(F)[C@H]1C[C@H]1Cl>>F/C=C/CC(F)Cl,82 ± 1,-2 ± 1
FC(F)[C@H]1C[C@H]1Cl>>F[C@H]1[C@@H](F)C[C@H]1Cl,86 ± 1,+5 ± 1